Calculated start, saddle point and product (gas phase, no zero-point energy; machine-learned potential, ±0.7 kcal/mol)

C=C1SNNC(C)(N)N1N → CC(=S)N(N)C(C)(N)N=N

Start (Å)
C -1.31 -0.12 -2.21
C -0.26 -0.31 -1.40
S 0.69 -1.81 -1.46
N 1.32 -1.58 0.18
N 0.28 -1.26 1.09
C -0.04 0.16 0.97
C -1.49 0.37 1.35
N 0.80 0.88 1.89
N 0.15 0.65 -0.44
N 1.46 1.15 -0.70
H -1.83 0.82 -2.19
H -1.64 -0.90 -2.89
H 1.72 -2.46 0.45
H -0.55 -1.81 0.88
H -1.67 -0.08 2.32
H -1.70 1.43 1.40
H -2.15 -0.08 0.61
H 1.76 0.58 1.76
H 0.79 1.86 1.65
H 2.08 0.39 -0.95
H 1.37 1.77 -1.50

Saddle point (Å), 31 kcal/mol above the start
C 0.88 0.23 -1.90
C -0.34 -0.32 -1.49
S -1.80 0.29 -2.02
N -1.03 1.85 -0.01
N 0.15 1.40 0.22
C 0.10 0.06 0.87
C 1.48 -0.27 1.40
N -0.85 0.10 1.92
N -0.25 -0.98 -0.24
N -1.36 -1.77 0.13
H 1.79 -0.31 -1.66
H 0.89 0.85 -2.79
H -0.93 2.70 -0.58
H 0.82 1.18 -0.78
H 1.77 0.47 2.14
H 1.46 -1.25 1.85
H 2.21 -0.28 0.59
H -1.69 0.55 1.59
H -1.10 -0.85 2.17
H -2.21 -1.37 -0.28
H -1.21 -2.68 -0.28

Product (Å), -15 kcal/mol from the start
C 0.88 0.40 -1.92
C -0.33 -0.42 -1.52
S -1.15 -1.25 -2.70
N -0.77 2.16 0.49
N 0.31 1.58 0.70
C 0.08 0.11 0.94
C 1.40 -0.60 1.11
N -0.66 0.05 2.16
N -0.68 -0.47 -0.22
N -1.70 -1.37 0.17
H 1.63 -0.29 -2.31
H 0.58 1.05 -2.74
H -0.55 3.15 0.37
H 1.32 1.00 -1.13
H 1.96 -0.11 1.91
H 1.21 -1.63 1.39
H 1.99 -0.59 0.20
H -1.51 0.60 2.07
H -0.91 -0.90 2.36
H -2.58 -0.85 0.13
H -1.76 -2.03 -0.61

Bond lengths, start to saddle to product (Å; atoms in order): S3–N4 1.77, 2.66, 4.68; N5–H14 1.02, 1.23, 2.17; C1–H14 3.60, 1.47, 1.08